Loss of hydrogen sulfide, calculated barrier (gas phase, no zero-point energy; closed-shell steps only; from a machine-learned potential)

(barrier; kJ/mol)
- OC[C@@H]1CNC[C@H]1SS → OCC1CNCC1=S.S: 308 ± 9
- O[C@@H]1OC[C@H](CS)O1 → C=C1COC(O)O1.S: 335 ± 9
- C#C/C(N)=C(\C)C(C)S → C#CC(=N)/C(C)=C\C.S: 158 ± 3
- C=C(Cl)C#CC(N)(O)S → C=C(Cl)C#CC(=N)O.S: 171 ± 3
- C=C(Cl)C#CC(N)(O)S → C=C(Cl)C#CC(N)=O.S: 113 ± 3
- C[C@@H](O)[C@@]1(S)CNSC1 → CC(O)C1=CNSC1.S: 307 ± 9